Computed reactions and barriers (gas phase, no zero-point energy; products apart; closed-shell steps only; from a machine-learned potential, ±3 kJ/mol)

CC(C(SN)=[O:2])=[CH2:1] → CC1=C(SN)[O:2][CH2:1]1 (ring closure (ring of 4)): formed C1–O2; reaction energy 148 kJ/mol, barrier 249 kJ/mol

C[C:2](C(=O)S[NH2:3])=[CH2:1] → C[C:2]1([CH3:1])C(=O)S[NH:3]1 (rearrangement): broken N3–H4; formed C1–H4, C2–N3; reaction energy 6 kJ/mol, barrier 293 kJ/mol

---

N=N/C(CF)=N\[O:1][CH2:2][OH:3] → N=N/C(CF)=N\[OH:1].[CH2:2]=[O:3] (loss of formaldehyde): broken O1–C2, O3–H4; formed O1–H4; reaction energy 76 kJ/mol, barrier 229 kJ/mol

N=N/[C:1](CF)=N\[O:2][CH2:3][OH:4] → N=N[CH:1](CF)N=[O:2].[CH2:3]=[O:4] (loss of formaldehyde): broken O2–C3, O4–H5; formed C1–H5; reaction energy 147 kJ/mol, barrier 238 kJ/mol

O[CH2:3][O:2]/N=C(/CF)N=[NH:1] → O[CH2:3][NH:1]/N=C(/CF)N=[O:2] ([1,5] shift of a group): broken O2–C3; formed N1–C3; reaction energy 11 kJ/mol, barrier 248 kJ/mol